Lowest calculated barriers found (electronic energies, gas phase; machine-learned potential, ±0.5 kcal/mol)

O=C1C(F)=NC1Cl
  O=C=C(F)/N=C/Cl   Ea = 33.5 kcal/mol, reaction energy +10.5 kcal/mol
  O=C1C=NC1(F)Cl   Ea = 52.0 kcal/mol, reaction energy +3.0 kcal/mol
  FC1=N[C@@]12O[C@@H]2Cl   Ea = 77.9 kcal/mol, reaction energy +48.2 kcal/mol